Calculated barriers (electronic energies, gas phase; closed-shell steps only; machine-learned potential)

**C/C(CO)=C(\C)CCl**
* C[C@@H](CCl)[C@]1(C)CO1, barrier 297 ± 2 kJ/mol
* C=C(C)/C(C)=C\Cl.O, barrier 334 ± 2 kJ/mol
* C=C(C)C(=C)CCl.O, barrier 348 ± 2 kJ/mol

---

**C#CC(N)CN=C**
* C=NCC=C=CN, barrier 134 ± 2 kJ/mol
* C#CC=N.C=NC, barrier 223 ± 2 kJ/mol
* C#CC1CNCN1, barrier 231 ± 2 kJ/mol
* C=NCC1=CC1N, barrier 258 ± 2 kJ/mol
* C=N[C@@H]1C(=C)[C@H]1N, barrier 329 ± 9 kJ/mol
* NC1C=CCN=C1, barrier 361 ± 2 kJ/mol
* C=C1CN=CC1N, barrier 397 ± 9 kJ/mol

---

**CC(C)[SiH2]OC(=O)C=O**
* CC(C)[SiH]1OCC(=O)O1, barrier 204 ± 3 kJ/mol
* CC(C)[SiH2]OC=O.[C-]#[O+], barrier 230 ± 3 kJ/mol
* CC(C)[SiH]=O.O=CC=O, barrier 230 ± 3 kJ/mol
* CC(C)C1O[SiH2]OC1=O, barrier 250 ± 3 kJ/mol
* CC(C)[SiH2]O[C]O.[C-]#[O+], barrier 268 ± 3 kJ/mol
* CC(CC(=O)C=O)[SiH2]O, barrier 377 ± 3 kJ/mol